Computed activation energies (electronic energies, gas phase; relative to separate molecules; closed-shell steps only; from a machine-learned potential)

CS/[CH:1]=[C:2](\N)O.FC[C@H:3]1C[C@H]1Cl>>CS[CH2:1][C@@:2](N)(O)[C@:3]1(CF)C[C@H]1Cl
broken C3-H4; formed C1-H4, C2-C3
Ea = 60.4 ± 0.8 kcal/mol

BN(C)[N:1](N)[CH:2](F)[O:3][O:4]OS>>BN(C)[N:1]=[NH2+].F[CH:2]=[O:3].SO[O-:4]
broken N1-C2, O3-O4
Ea = 20.1 ± 2.1 kcal/mol